Easiest reactions found, calculated (electronic energies, gas phase; products apart; closed-shell steps only; machine-learned potential)

# C=C(F)C(C)(O)OC(C)(C)N
1. C=C(F)C(C)=O.CC(C)=O.N; ΔE = +14.3 ± 0.8 kcal/mol, barrier 26.8 ± 0.8 kcal/mol
2. C=C(F)C(C)(O)O.CC(C)=N; ΔE = +12.2 ± 0.8 kcal/mol, barrier 43.5 ± 0.8 kcal/mol
3. C=C(F)C(C)=O.CC(C)(N)O; ΔE = +7.1 ± 0.8 kcal/mol, barrier 47.5 ± 0.8 kcal/mol
4. C=C(C)N.C=C(F)C(C)(O)O; ΔE = +16.1 ± 0.8 kcal/mol, barrier 47.6 ± 0.8 kcal/mol
5. CC(C)(N)O[C@@]1(C)O[C@]1(C)F; ΔE = +3.8 ± 0.8 kcal/mol, barrier 65.8 ± 0.8 kcal/mol
6. C=C(F)C(=C)OC(C)(C)N.O; ΔE = +16.5 ± 0.8 kcal/mol, barrier 74.5 ± 0.8 kcal/mol  (loss of water)
7. CC1(C)N[C@@](C)(F)[C@](C)(O)O1; ΔE = -26.3 ± 0.8 kcal/mol, barrier 78.4 ± 0.8 kcal/mol
8. C=C(C)OC(C)(O)C(=C)F.N; ΔE = +20.0 ± 0.8 kcal/mol, barrier 83.6 ± 0.8 kcal/mol  (loss of ammonia)
9. C=CF.CC(=O)OC(C)(C)N; ΔE = -3.0 ± 0.8 kcal/mol, barrier 90.0 ± 0.8 kcal/mol

---

# CNC[C@@]1(C)CC[C@@H]1O
1. CNCC(C)CCC=O; ΔE = -9.6 ± 0.6 kcal/mol, barrier 65.9 ± 2.1 kcal/mol

---

# CCNSC(C)Cl
1. C=CSNCC.Cl; ΔE = +19.1 ± 0.5 kcal/mol, barrier 41.5 ± 0.5 kcal/mol  (loss of hydrogen chloride)
2. CC(=S)Cl.CCN; ΔE = +9.8 ± 0.5 kcal/mol, barrier 54.9 ± 0.5 kcal/mol
3. C.C=NSC(C)Cl; ΔE = +17.1 ± 0.5 kcal/mol, barrier 89.6 ± 2.1 kcal/mol  (loss of methane)